Computed reactions, easiest found (gas phase, no zero-point energy; products apart; closed-shell steps only; from a machine-learned potential)

Start: C[C@@]1([C@@]2(C#N)[SiH2]S2)CP1
* CC1=C(C#N)[SiH2]SPC1, activation energy 34 ± 2 kcal/mol   reaction energy -39 ± 1 kcal/mol
* C[C@]12C[C@@]1(C#N)S[SiH2]P2, activation energy 58 ± 2 kcal/mol   reaction energy -16 ± 1 kcal/mol
* C[C@@]1([C@]23S[Si@H]2C3=N)CP1, activation energy 61 ± 1 kcal/mol   reaction energy 34 ± 1 kcal/mol
* C[C@@]12CP1N[C][C@@]21[SiH2]S1, activation energy 64 ± 1 kcal/mol   reaction energy 22 ± 1 kcal/mol
* CC1=PC1.N=C=C1[SiH2]S1, activation energy 69 ± 1 kcal/mol   reaction energy 61 ± 1 kcal/mol
* C[C@@]12CP1C(=N)[C@@]21[SiH2]S1, activation energy 75 ± 1 kcal/mol   reaction energy 4 ± 1 kcal/mol
* C=C1CP1.N=C=C1[SiH2]S1, activation energy 83 ± 1 kcal/mol   reaction energy 64 ± 1 kcal/mol

Start: C=NC1(C)C=NCCN1
* C=N.C=N/C=C(\C)N=C, activation energy 64 ± 1 kcal/mol   reaction energy 36 ± 1 kcal/mol
* C=NC(=C)/C=N\CCN, activation energy 71 ± 1 kcal/mol   reaction energy 18 ± 1 kcal/mol